Easiest reactions found, calculated (gas phase, electronic energies; relative to separate molecules; ±0.02 eV)

Reactions of CC(=O)CCC(=O)O.c1ccoc1
- CC(=O)CCC(=O)OC1CC=CO1: reaction energy -0.05 eV; activation energy 1.63 eV
- CC(=O)CCC(=O)OC1C=COC1: reaction energy 0.08 eV; activation energy 1.78 eV
- CC(=O)C[C@H](C(=O)O)[C@H]1C=CCO1: reaction energy -0.17 eV; activation energy 2.65 eV